Computed reactions, easiest found (gas phase, electronic energies; products apart; machine-learned potential)

Reactions of CCC(C)PC/C=N\CN

| product | reaction energy (kcal/mol) | barrier (kcal/mol) |
|---|---|---|
| CCC(C)P/C=C\[N-]C[NH3+] | +33.7 ± 0.7 | 40.9 ± 0.7 |
| CCC(C)PCC/N=C\N | -9.6 ± 0.7 | 64.2 ± 2.1 |
| C1=CP[NH2+]C[N-]1.CCCC | +32.3 ± 0.7 | 87.6 ± 0.7 |
| C/C=P\C/C=N\CN.CC | +20.8 ± 0.7 | 88.1 ± 2.1 |
| C.CC/C=P/C/C=N\CN | +17.3 ± 0.7 | 88.5 ± 2.1 |
| C.CC/C=P\C/C=N\CN | +18.5 ± 0.7 | 89.7 ± 2.1 |
| C=NCNCPC(C)CC | +9.5 ± 0.7 | 109.5 ± 0.8 |